Easiest reactions found, calculated (electronic energies, gas phase; products apart; closed-shell steps only; machine-learned potential)

Reactions of C/N=C(\C)CC(C)N
→ C=C(C)NC.CC=N: activation energy 44.5 ± 0.6 kcal/mol, ΔE = 22.0 ± 0.6 kcal/mol
→ CN[C@@]1(C)C[C@H](C)N1: activation energy 59.1 ± 0.6 kcal/mol, ΔE = 12.3 ± 0.6 kcal/mol
→ C=CC/C(C)=N/C.N: activation energy 71.0 ± 0.6 kcal/mol, ΔE = 19.0 ± 0.6 kcal/mol
→ CC=N.CN=C(C)C: activation energy 101.0 ± 0.6 kcal/mol, ΔE = 19.6 ± 0.6 kcal/mol

---

Reactions of OC[SiH2]O
→ C[OH+][SiH2][O-]: activation energy 49.7 ± 0.3 kcal/mol, ΔE = 17.0 ± 0.3 kcal/mol
→ C1O[SiH2]1.O: activation energy 49.8 ± 0.3 kcal/mol, ΔE = 39.4 ± 0.3 kcal/mol
→ O[SiH]1CO1.[H][H]: activation energy 57.3 ± 0.4 kcal/mol, ΔE = 16.7 ± 0.3 kcal/mol
→ C[SiH](O)O: activation energy 58.8 ± 0.3 kcal/mol, ΔE = -56.9 ± 0.3 kcal/mol
→ O=[SiH]CO.[H][H]: activation energy 67.4 ± 0.3 kcal/mol, ΔE = 45.6 ± 0.3 kcal/mol
→ O=C[SiH2]O.[H][H]: activation energy 95.2 ± 0.3 kcal/mol, ΔE = 28.5 ± 0.3 kcal/mol

---

Reactions of NC1OCOC1=S
→ C=O.N=CC(=O)S: activation energy 60.6 ± 0.5 kcal/mol, ΔE = 19.4 ± 0.6 kcal/mol
→ N=CC(=S)OCO: activation energy 62.0 ± 0.5 kcal/mol, ΔE = 9.4 ± 0.5 kcal/mol
→ NC(C=S)OC=O: activation energy 73.3 ± 0.5 kcal/mol, ΔE = -1.5 ± 0.5 kcal/mol

---

Reactions of CO/C(C)=C(\C)C#CF
→ CC(=O)C(C)(C)C#CF: activation energy 73.0 ± 0.7 kcal/mol, ΔE = -20.1 ± 0.6 kcal/mol
→ C/C=C(/C)C#CF.C=O: activation energy 76.0 ± 2.1 kcal/mol, ΔE = 12.2 ± 0.6 kcal/mol

---

Reactions of C[C@@H]1CCCO[C@@]1(C)C#CS
→ CC(=C=CS)C(C)CCC=O: activation energy 52.2 ± 0.8 kcal/mol, ΔE = 0.9 ± 0.8 kcal/mol
→ C=CCCCOC(C)=C=CS: activation energy 68.0 ± 0.8 kcal/mol, ΔE = 18.8 ± 0.8 kcal/mol

---

Reactions of C=C1CC(C)OCS1
→ C=COCSC(=C)C: activation energy 64.2 ± 0.6 kcal/mol, ΔE = 22.2 ± 0.6 kcal/mol
→ CC1CC(=S)CCO1: activation energy 70.7 ± 2.1 kcal/mol, ΔE = -5.4 ± 0.6 kcal/mol
→ C=CCC(=C)SCO: activation energy 71.4 ± 0.6 kcal/mol, ΔE = 16.6 ± 0.6 kcal/mol
→ C=C(/C=C/C)SCO: activation energy 75.2 ± 0.6 kcal/mol, ΔE = 11.5 ± 0.6 kcal/mol
→ C=C1SC1CC.C=O: activation energy 85.2 ± 0.6 kcal/mol, ΔE = 37.0 ± 0.6 kcal/mol
→ C#CCC(C)OCS: activation energy 90.3 ± 0.6 kcal/mol, ΔE = 33.7 ± 0.6 kcal/mol
→ C=C=CC(C)OCS: activation energy 94.3 ± 0.6 kcal/mol, ΔE = 33.7 ± 0.6 kcal/mol